Loss of hydrogen cyanide: 6 computed examples (gas phase, electronic energies; closed-shell steps only)

barrier in kJ/mol
[C-]#[N+]CCc1ccccc1>>C#N.C=Cc1ccccc1  303 ± 9
N=CCC(=N)F>>C#N.CC(=N)F  396 ± 2
[C-]#[N+]CCN>>C#N.C=CN  301 ± 9
[C-]#[N+]CS>>C#N.C=S  248 ± 9
CN/N=C\CC=N>>C#N.C=C[N-][NH2+]C  316 ± 9
[C-]#[N+]CCCl>>C#N.C=CCl  317 ± 9